Ring closure (ring of 4): 6 computed examples (gas phase, no zero-point energy; closed-shell steps only; ±0.5 kcal/mol)

barrier, reaction energy in kcal/mol
C=CC(O/C=C/[N+](=O)[O-])C(F)F → C=C[C@H](O[C@H]1C=[N+]([O-])O1)C(F)F: 37, 18
C=C/C=C/CC(C)CC → CC[C@H](C)C[C@H]1C=CC1: 48, 13
C/C=C(\C)C(=N)SN=O → CC1=C(SN=O)NC1C: 44, 17
C=C(Cl)C1=CCC1 → ClC1=C2CCC2C1: 56, 30
C=C(C=C=N)C(C)C → CC(C)C1=CC(=N)C1: 37, -2
C=C(C)C=C=C(C)CC → CC/C(C)=C1\C=C(C)C1: 39, -3